Lowest calculated barriers found (gas phase, electronic energies; ±1.5 kJ/mol)

reaction, barrier, reaction energy (kJ/mol)
C[Si@H]1C2=N[C@H]21>>[C-]#[N+]/C=[SiH]\C  15  -114
C[Si@H]1C2=N[C@H]21>>[CH]N=C=[SiH]C  198  24